Loss of ethane, calculated reaction energy (gas phase, electronic energies; products apart; closed-shell steps only; machine-learned potential)

reaction energy in kcal/mol
C/C=C(/N)C(C)(S)CC>>C/C=C(/N)C(C)=S.CC  13.6 ± 0.7
CCC1NCC=C1Cl>>CC.ClC1=CCN=C1  11.4 ± 0.6
C#C[C@H](F)C[C@H](C)CC>>C#CC(F)CC=C.CC  23.9 ± 0.6
CC[C@H](F)[C@@H](S)CC>>CC.CCC(F)C=S  23.9 ± 0.6
CC[C@](C)(O)C[C@H](C)Cl>>C=C(O)CC(C)Cl.CC  19.8 ± 0.6
CCC(=N)C(CC)(CO)OC>>CC.CCC(C#N)(CO)OC  9.7 ± 0.8
CCPNC(F)(CC)C[SiH3]>>CC.CCP/N=C(\F)C[SiH3]  16.0 ± 0.7
C=CC(=O)/C(=C\C)C(O)CC>>C=CC(=O)/C(C=O)=C\C.CC  10.8 ± 0.4
CCPNC(F)(CC)C[SiH3]>>CC.CCC1(F)C[SiH2]PN1  -4.1 ± 0.7
C#CC(C)(O)CC>>C#CC(C)=O.CC  12.2 ± 0.3
CCC1(C)CCON1>>CC.CC1=NOCC1  6.7 ± 0.6
CC[C@](C)(O)C[C@H](C)Cl>>CC.CC(=O)CC(C)Cl  8.0 ± 0.6